Loss of hydrogen sulfide, calculated reaction energy and barrier (gas phase, electronic energies; products apart; closed-shell steps only; from a machine-learned potential, ±0.6 kcal/mol)

reaction energy, barrier in kcal/mol
OC(S)C(=S)CCS | O=CC(=S)CCS.S | 14 | 51
CC(CS)OCCBr | C=C(C)OCCBr.S | 14 | 77
C=C(C)C(O)(O)S | C=C(C)C(=O)O.S | -8 | 29
O=C(O)CCS | C=CC(=O)O.S | 22 | 71
NCC(CS)CC=S | C=C(CN)CC=S.S | 19 | 73
CC#C[C@](C)(Cl)[C@@](C)(S)CC | CC#CC(C)(Cl)/C(C)=C/C.S | 19 | 66
CC(F)C(C)(C)S | C=C(C)C(C)F.S | 22 | 69
CC(=S)C(C)(S)NN | CC(=S)/C(C)=N\N.S | 9 | 39
CCC/C(C)=C(/O)S | CCCC(C)=C=O.S | 16 | 52
C=C(C)C/N=C(\F)C([SiH3])S | C=C(C)/C=N/C(F)=C\[SiH3].S | 13 | 70
C=CN(N)C(C)(O)S | C=CN(N)C(C)=O.S | -4 | 32
CC(F)C(C)(C)S | CC(C)=C(C)F.S | 20 | 69